Lowest calculated barriers found (gas phase, no zero-point energy; products apart; closed-shell steps only)

reaction, reaction energy, barrier (kJ/mol)
CO[SiH](CO)C1(C)CC1>>CO[Si](C)(O)C1(C)CC1  -237 ± 3  257 ± 3
CO[SiH](CO)C1(C)CC1>>CO[SiH](O)CC1(C)CC1  -183 ± 3  268 ± 3
CO[SiH](CO)C1(C)CC1>>C/C=C(/C)[SiH](CO)OC  -30 ± 3  287 ± 9
CO[SiH](CO)C1(C)CC1>>C=O.CC1CC1.C[O+]=[SiH-]  283 ± 3  293 ± 3
CO[SiH](CO)C1(C)CC1>>C=C(CC)[SiH](CO)OC  -26 ± 3  313 ± 9
CO[SiH](CO)C1(C)CC1>>C/[O+]=[Si-]/C1(C)CC1.C=O.[H][H]  280 ± 3  318 ± 3
CO[SiH](CO)C1(C)CC1>>C=[Si](OC)C1(C)CC1.O  106 ± 3  322 ± 3
CO[SiH](CO)C1(C)CC1>>C.CC1([Si@H]2O[C@H]2O)CC1  117 ± 3  380 ± 3
CO[SiH](CO)C1(C)CC1>>C=O.CO[SiH2]C1(C)CC1  96 ± 3  420 ± 3